Isomers, calculated energies in kcal/mol (gas phase, no zero-point energy; best shapes found; ±0.6 kcal/mol)

NC/C=N/CC=O  0.0
C=N/C(=C\O)CN  1.9
C/N=C(\C=O)CN  2.4
C=N/C(=C/O)CN  7.7
NCC1=NCC1O  11.1
N/C=C1/NCC1O  13.9

CC(C)=NC#C/N=C\Br  0.0
C=C(C)NC#C/N=C\Br  4.8
CC1=[NH+][C-]=C(/N=C\Br)C1  13.5
C=C(C)/N=C\[C]/N=C\Br  18.6
C=C([CH2-])[NH2+]C#C/N=C\Br  86.0

C/C(=C\C#N)C(C)C  0.0
CC(C)C1=CC(=N)C1  25.5
C=C(C=C=N)C(C)C  27.4
C=C(C(C)C)C1C=N1  47.7

C[C@@]1(CF)C[C@H](N)CO1  0.0
C=C(N)CC(C)(O)CF  0.6
CC(C)(CF)OCC=N  15.2
C/C(=C/C(N)CO)CF  15.4
COC(C)(CF)CC=N  17.5